Calculated reactions, lowest barriers found (gas phase, no zero-point energy; reactants and products apart)

From C=CC=C.CC(=O)C1CO1
1. C[C@]1([C@@H]2CO2)CC=CCO1; barrier 28.4 ± 0.4 kcal/mol, energy change -20.2 ± 0.4 kcal/mol
2. C=C[C@H](C)OC(=C)[C@H]1CO1; barrier 40.7 ± 0.4 kcal/mol, energy change -2.0 ± 0.4 kcal/mol
3. C=C[C@H](C)OC(=C)[C@@H]1CO1; barrier 41.9 ± 0.4 kcal/mol, energy change -1.9 ± 0.4 kcal/mol
4. C=C=CC[C@](C)(O)[C@@H]1CO1; barrier 46.4 ± 0.4 kcal/mol, energy change -1.0 ± 0.4 kcal/mol
5. C=CC(C)O/C(C)=C1\CO1; barrier 48.8 ± 0.4 kcal/mol, energy change 8.9 ± 0.4 kcal/mol
6. C/C=C\CCC(=O)C1CO1; barrier 50.1 ± 2.0 kcal/mol, energy change -21.4 ± 0.4 kcal/mol
7. C/C=C\CC1(C(C)=O)CO1; barrier 51.0 ± 2.0 kcal/mol, energy change -25.6 ± 0.4 kcal/mol
8. C/C=C\C[C@H]1O[C@H]1C(C)=O; barrier 54.5 ± 0.4 kcal/mol, energy change -23.6 ± 0.4 kcal/mol
9. C/C=C\C[C@H]1O[C@@H]1C(C)=O; barrier 58.9 ± 2.0 kcal/mol, energy change -25.4 ± 0.4 kcal/mol
10. C=C[C@H]1C[C@@H](C(C)=O)CO1; barrier 64.3 ± 2.0 kcal/mol, energy change -41.8 ± 0.4 kcal/mol
11. C=C[C@H](C)[C@@]1(C(C)=O)CO1; barrier 88.2 ± 0.6 kcal/mol, energy change -25.3 ± 0.4 kcal/mol
12. C=CCC[C@H]1O[C@H]1C(C)=O; barrier 91.9 ± 0.5 kcal/mol, energy change -22.4 ± 0.4 kcal/mol

From C=C/C=C/OC.CC(=O)OC1CO1
1. CO[C@H]1C=CCO[C@]1(C)O[C@@H]1CO1; barrier 44.9 ± 0.5 kcal/mol, energy change -4.4 ± 0.5 kcal/mol

From C=C/C=C/OC.OB(O)C1CO1
1. C=CC[C@H](OC)OB(O)[C@H]1CO1; barrier 45.7 ± 0.8 kcal/mol, energy change -12.9 ± 0.8 kcal/mol
2. C/C=C\[C@H](OC)[C@@]1(B(O)O)CO1; barrier 54.3 ± 0.9 kcal/mol, energy change -18.3 ± 0.8 kcal/mol
3. C=C/C=C/OB(O)O.CC1CO1; barrier 80.8 ± 1.0 kcal/mol, energy change -37.5 ± 0.8 kcal/mol

From C=C/C=C/OC.CC#CC1CO1
1. C=C=C([C@H]1CO1)[C@H](C)/C=C/OC; barrier 36.5 ± 0.5 kcal/mol, energy change -20.9 ± 0.5 kcal/mol